Calculated reactions, lowest barriers found (electronic energies, gas phase; relative to separate molecules; products apart, ions in contact; closed-shell steps only; from a machine-learned potential)

reaction, barrier, reaction energy (kcal/mol)
CCC(=S)NSC>>CC/C(S)=N\SC  34.1 ± 0.5  5.8 ± 0.5
CCC(=S)NSC>>C=S.CCC(=N)S  43.9 ± 0.5  26.4 ± 0.5
CCC(=S)NSC>>C=S.CCC(N)=S  73.2 ± 0.5  15.7 ± 0.5
CCC(=S)NSC>>CC.CSN=C=S  86.9 ± 0.6  15.7 ± 0.5
CC12CCN1CO2>>C=NCCC(C)=O  32.8 ± 0.5  -30.6 ± 0.5
CC12CCN1CO2>>C=O.CC1=NCC1  38.0 ± 0.5  4.1 ± 0.5
CC1=NOC(C)(CF)OC1>>C=C(C)N=O.CC(=O)CF  49.7 ± 0.7  30.2 ± 0.7
CC1=NOC(C)(CF)OC1>>C=C(CF)O/N=C(/C)CO  66.8 ± 0.7  14.8 ± 0.7
CC1=NOC(C)(CF)OC1>>C=C(CF)OC/C(C)=N\O  67.5 ± 0.7  13.3 ± 0.7
CC1=NOC(C)(CF)OC1>>C=C(CF)OCC(C)N=O  68.6 ± 0.8  31.1 ± 0.7
CC1=NOC(C)(CF)OC1>>C/C(=C\F)OCC(C)N=O  70.2 ± 0.8  32.8 ± 0.7
CC1=NOC(C)(CF)OC1>>C[C@]12OC[C@](C)(NO1)[C@H]2F  78.2 ± 0.7  -2.4 ± 0.7
CC1=NOC(C)(CF)OC1>>C/C(=C/OC(C)CF)N=O  104.4 ± 0.8  25.7 ± 0.7
CN1C(N)N1CBr>>C=NN(C)C=[NH2+].[Br-]  19.3 ± 0.5  -13.0 ± 0.6
CN1C(N)N1CBr>>C=NC(N)NCBr  53.7 ± 2.1  -33.6 ± 0.5
CN1C(N)N1CBr>>CNC(N)/N=C\Br  60.5 ± 0.5  -31.7 ± 0.5
C=N/C(C)=C/S.CP1C=CON1>>CC1=NC[C@H]2[C@H](ONP2C)[C@H]1S  19.2 ± 0.8  -40.8 ± 0.8
BrC1=CC1Br>>Br[C]/C=C\Br  49.2 ± 2.0  27.9 ± 2.0
BrC1=CC1Br>>BrC=C=CBr  49.5 ± 2.0  -14.4 ± 0.4
BrC1=CC1Br>>C#CC(Br)Br  51.3 ± 2.0  -10.5 ± 0.3
N[C@]1(F)C[C@H]1CP>>F.N=C1CC1CP  53.0 ± 0.5  25.6 ± 0.5
N[C@]1(F)C[C@H]1CP>>F.NC1=CC1CP  57.7 ± 0.5  37.6 ± 0.5
N[C@]1(F)C[C@H]1CP>>N=C(F)CCCP  64.9 ± 2.1  -16.8 ± 0.5
N[C@]1(F)C[C@H]1CP>>CC(CP)C(=N)F  66.7 ± 2.1  -17.4 ± 0.5
F[C@H]1C[C@]1(F)N1NS1.O=C(F)/C=C/F>>O=C(F)C[C@@H](F)N1SN1[C@@]1(F)C[C@@H]1F  38.7 ± 1.0  -24.8 ± 1.0